Isomers by computed energy, kcal/mol (electronic energies, gas phase; best shapes found; machine-learned potential)

C[C@@H]1ON[C@@H](N)[C@H]1O  0.0
C[C@@H]1ON[C@H](N)[C@H]1O  0.7 ± 0.6
C[C@H](ON)[C@H](O)C=N  11.5 ± 0.6

N#CC1=NC(Cl)CO1  0.0
N#CC1(Cl)N=CCO1  8.1 ± 0.6
[C-]#[N+]C(Cl)(C#N)OC  38.4 ± 0.6

CC(N[BH2-]O)=[N+](C)C  0.0
C/N=C(\C)[NH+](C)[BH2-]O  7.7 ± 0.6
CN(C)C1(C)[NH2+][BH2-]O1  13.9 ± 0.6
C=C([NH2+][BH2-]O)N(C)C  15.8 ± 0.6

CN=C=CCN  0.0
C=C1NCN1C  3.5 ± 0.5
C#CN(C)CN  15.8 ± 0.5

CC1=NSC(O)CO1  0.0
C/C(=N/S)OCC=O  16.7 ± 0.6
C=C1NSC(O)CO1  19.2 ± 0.6
C/C(=[NH+]/[S-])OCC=O  20.8 ± 0.6
C/C([O-])=N/[S+]1CC1O  22.6 ± 0.6
CC(N=S)OCC=O  40.3 ± 2.1

O=C(O)N(O)CO  0.0
OCN1OC1(O)O  28.1 ± 0.5
ON1COC1(O)O  28.9 ± 0.5
O=C(O)[NH+]([O-])CO  29.8 ± 0.5

OC1(F)CCCCO1  0.0
O=C(F)CCCCO  6.0 ± 0.6
C=CCCC(O)(O)F  11.7 ± 0.6

CCOC(O)(CBr)NCC=O  0.0
CCOC1(CBr)NCCOO1  56.6 ± 0.8
CCO/C(CBr)=N\CCOO  66.9 ± 0.8

C/N=C(\N)C(C=O)PC  0.0
C/N=C(N)/C(CO)=P\C  9.9 ± 0.6
C/N=C(\N)C1(PC)CO1  21.4 ± 0.6
C/N=C(\N)C(=P)COC  24.5 ± 0.6
C=[O+][C-](PC)/C(N)=N/C  59.1 ± 0.6

CC1=NCC(O)N1C  0.0
C/N=C(/C)N(C)C=O  5.2 ± 0.6
C/N=C(\C)NCC=O  10.4 ± 0.6
C=C1NCC(O)N1C  10.5 ± 0.6
CN/C(C)=N\CC=O  11.8 ± 0.6
C/N=C(C)/N=C\CO  25.7 ± 0.6